Lowest calculated barriers found (gas phase, no zero-point energy; products apart; machine-learned potential, ±0.02 eV)

{
  "reactant": "C=CC(Cl)OC=N",
  "reactions_ev": [
    {
      "product": "C#N.C=CC=O.Cl",
      "barrier": 1.62,
      "reaction_energy": 0.76
    },
    {
      "product": "O=CNC/C=C/Cl",
      "barrier": 1.79,
      "reaction_energy": -0.66,
      "type": "[3,3] sigmatropic shift"
    },
    {
      "product": "C/C=C/Cl.N=C=O",
      "barrier": 2.39,
      "reaction_energy": -0.44,
      "type": "loss of isocyanic acid"
    },
    {
      "product": "C=C=COC=N.Cl",
      "barrier": 2.6,
      "reaction_energy": 1.42,
      "type": "loss of hydrogen chloride"
    },
    {
      "product": "C#N.C=CC(O)Cl",
      "barrier": 2.81,
      "reaction_energy": 0.44,
      "type": "loss of hydrogen cyanide"
    },
    {
      "product": "C=C=CCl.NC=O",
      "barrier": 3.01,
      "reaction_energy": 0.75
    },
    {
      "product": "C=CC(Cl)NC=O",
      "barrier": 3.11,
      "reaction_energy": -0.7,
      "type": "[1,3] shift of a group"
    },
    {
      "product": "C[C@@H]1N=CO[C@H]1Cl",
      "barrier": 3.38,
      "reaction_energy": -0.8
    }
  ]
}